Loss of methanol, calculated (gas phase, no zero-point energy; products apart; closed-shell steps only; machine-learned potential)

barrier, reaction energy in kcal/mol
CC=C=C=COC(C)(O)OC → CC=C=C=COC(C)=O.CO: 43.0 ± 0.5, 2.6 ± 0.4
COC(=O)CC(=O)NO → CO.O=C1CC(=O)ON1: 49.6 ± 0.6, 18.0 ± 0.6
C=C[SiH](C)N(C)OC → C=C[SiH](C)N=C.CO: 56.5 ± 0.6, -16.5 ± 0.6
COC(=S)C(C)SN → CC1SNC1=S.CO: 58.7 ± 0.6, 21.6 ± 0.6
CCC(O)(Br)/C=C(/N)OC → CCC(O)(Br)C=C=N.CO: 61.2 ± 0.7, 29.1 ± 0.7
CCC(OC)(OC)SC → C/C=C(\OC)SC.CO: 63.1 ± 0.6, 20.1 ± 0.6
COC1(C)C=C(C)C1 → C=C1C=C(C)C1.CO: 68.9 ± 0.3, 18.7 ± 0.3
C=C[SiH](C)N(C)OC → C=C/[Si](C)=N\C.CO: 70.2 ± 0.6, 0.1 ± 0.6
CO[C@@H]1C[C@H](F)CC=N1 → CO.FC1C=CN=CC1: 72.3 ± 0.6, 19.8 ± 0.6
COC1=C(C)SSCC1C → CC1=C=C(C)SSC1.CO: 80.5 ± 0.7, 43.5 ± 0.7
C[C@@H](O)[C@@](C)(F)[C@@H](O)CO → CO.C[C@@H](O)[C@@](C)(F)C=O: 92.2 ± 0.7, 22.8 ± 0.7
CC/C=C(\C)C(F)OC → C/C=C\C(C)=C\F.CO: 93.0 ± 0.7, 24.6 ± 0.6